Calculated reactions (electronic energies, gas phase; reactants and products apart; from a machine-learned potential)

CC(N)[OH:3].CN(O)S[CH:1]=[NH:2]>>C[C@H](N)[O:3][C@@H:1](SN(C)O)[NH2:2]
broken O3–H4; formed C1–O3, N2–H4
ΔE -12.5 ± 0.7 kcal/mol; Ea = 29.8 ± 0.7 kcal/mol


C=C[C@@H](C)[CH2:1][C@H:2](C)[Br:3]>>C=CC(C)/[CH:1]=[CH:2]/C.[BrH:3]
broken C1–H4, C2–Br3; formed Br3–H4
ΔE 21.9 ± 0.6 kcal/mol; Ea = 52.0 ± 0.6 kcal/mol

C=C[C@@H](C)[CH2:1][C@H:2](C)[Br:3]>>C=CC(C)/[CH:1]=[CH:2]\C.[BrH:3]
broken C1–H4, C2–Br3; formed Br3–H4
ΔE 22.9 ± 0.6 kcal/mol; Ea = 53.2 ± 0.6 kcal/mol

C=C[C@@H](C)C[C@H:1]([CH3:2])[Br:3]>>C=CC(C)C[CH:1]=[CH2:2].[BrH:3]
broken C1–Br3, C2–H4; formed Br3–H4
ΔE 23.5 ± 0.6 kcal/mol; Ea = 53.5 ± 0.6 kcal/mol

C=C[C@@H](C)C[C@H:1]([CH3:2])[Br:3]>>C=CC(C)C[CH2:1][CH2:2][Br:3]
broken C1–Br3, C2–H4; formed C1–H4, C2–Br3
ΔE 2.9 ± 0.6 kcal/mol; Ea = 69.0 ± 0.6 kcal/mol

C[C@@H](C[C@@H](Br)[CH3:3])[CH:2]=[CH2:1]>>C[C@H]1C[C@@H](Br)[CH2:3][CH2:1][CH2:2]1
broken C3–H4; formed C1–C3, C2–H4
ΔE -22.5 ± 0.6 kcal/mol; Ea = 99.1 ± 0.6 kcal/mol

C[C@@H](C[C@H:3](C)Br)[CH:2]=[CH2:1]>>C[C@H]1C[C@:3](C)(Br)[CH2:1][CH2:2]1
broken C3–H4; formed C1–C3, C2–H4
ΔE -18.8 ± 0.6 kcal/mol; Ea = 100.4 ± 0.6 kcal/mol


CC(C)[C:1]1([NH2:2])C[NH:3]1>>CC(C)[C:1](C[NH2:3])=[NH:2]
broken C1–N3, N2–H4; formed N3–H4
ΔE -14.3 ± 0.5 kcal/mol; Ea = 47.6 ± 0.5 kcal/mol

CC(C)[C:1]1(N)[CH2:2][NH:3]1>>CC(C)[CH:1](N)[CH:2]=[NH:3]
broken C1–N3, C2–H4; formed C1–H4
ΔE -10.8 ± 0.5 kcal/mol; Ea = 55.4 ± 0.5 kcal/mol

CC(C)[C:1]1([NH2:2])C[NH:3]1>>CC(C)[C:1]1=[N:3]C1.[NH3:2]
broken C1–N2, N3–H4; formed N2–H4
ΔE 21.9 ± 0.5 kcal/mol; Ea = 59.2 ± 0.5 kcal/mol

CC(C)[C:1]1(N)[CH2:2][NH:3]1>>CC(C)/[C:1](N)=[N:3]\[CH3:2]
broken C1–C2, N3–H4; formed C2–H4
ΔE -16.6 ± 0.5 kcal/mol; Ea = 65.8 ± 0.5 kcal/mol


C/C(C=[CH2:3])=[CH:4]\Cl.FC1NO[CH:2]=[CH:1]1>>CC1=C[CH2:3][C@H:2]2ON[C@H](F)[C@H:1]2[C@H:4]1Cl
formed C1–C4, C2–C3
ΔE -38.9 ± 0.8 kcal/mol; Ea = 23.8 ± 0.8 kcal/mol

C=[CH:3]/C(C)=[CH:4]/Cl.FC1NO[CH:2]=[CH:1]1>>C=[C:3]=C(C)[C@@H:4](Cl)[C@H:2]1ON[C@H](F)[CH2:1]1
broken C3–H5; formed C1–H5, C2–C4
ΔE -7.0 ± 0.8 kcal/mol; Ea = 44.2 ± 0.8 kcal/mol


C(=[O:1])[CH:2](N1CC1)[CH2:3][OH:4]>>C(/[OH:1])=[CH:2]\N1CC1.[CH2:3]=[O:4]
broken C2–C3, O4–H5; formed O1–H5
ΔE 34.2 ± 0.6 kcal/mol; Ea = 40.2 ± 0.6 kcal/mol

C1CN1C(C[OH:3])[CH:2]=[O:1]>>C1CN1[C@H]1C[O:3][C@@H:2]1[OH:1]
broken O3–H4; formed O1–H4, C2–O3
ΔE 11.5 ± 0.6 kcal/mol; Ea = 52.4 ± 0.6 kcal/mol

C(=[O:1])[CH:2](C[OH:3])N1CC1>>C(/[OH:1])=[C:2](/C[OH:3])N1CC1
broken C2–H4, O3–H5; formed O1–H5, O3–H4
ΔE 6.8 ± 0.6 kcal/mol; Ea = 57.4 ± 0.6 kcal/mol

O=C[CH:1](N1CC1)[CH2:2][OH:3]>>O=C[CH2:1]N1CC1.[CH2:2]=[O:3]
broken C1–C2, O3–H4; formed C1–H4
ΔE 22.1 ± 0.6 kcal/mol; Ea = 90.8 ± 0.6 kcal/mol


C[C:1]1([NH2:2])C(CON)=[N:3]1>>C[C:1](C(CON)=[NH:3])=[NH:2]
broken C1–N3, N2–H4; formed N3–H4
ΔE -23.5 ± 0.6 kcal/mol; Ea = 22.9 ± 2.1 kcal/mol

C[C:1]1(N)[N:2]=[C:3]1[CH2:4]ON>>C[C:1](N)([C:3]#[N:2])[CH2:4]ON
broken C1–N2, C3–C4; formed C1–C4
ΔE -35.3 ± 0.6 kcal/mol; Ea = 45.0 ± 0.6 kcal/mol

CC1(N)N=C1[CH2:1][O:2][NH2:3]>>CC1(N)N=C1[CH:1]=[O:2].[NH3:3]
broken C1–H4, O2–N3; formed N3–H4
ΔE -30.1 ± 0.6 kcal/mol; Ea = 53.8 ± 0.7 kcal/mol